Calculated reaction energies (gas phase, electronic energies; reactants and products apart; closed-shell steps only; machine-learned potential)

CP(C)CC=C=O.P
- CP(C)CC(P)C=O: energy change -24.1 ± 0.6 kcal/mol
- CP(C)CCC(=O)P: energy change -27.0 ± 0.6 kcal/mol
- CP(C)CC(P)[C]O: energy change 29.3 ± 0.6 kcal/mol

---

CC=C=O
- C=CC=O: energy change -0.6 ± 0.2 kcal/mol
- O=C1CC1: energy change 20.4 ± 0.2 kcal/mol
- CC#CO: energy change 29.0 ± 0.2 kcal/mol
- OC1=CC1: energy change 42.7 ± 0.2 kcal/mol
- C#COC: energy change 42.2 ± 0.2 kcal/mol
- C=C=C=O.[H][H]: energy change 52.7 ± 0.2 kcal/mol

---

CC(=O)CC(=O)C(=O)C(N)=O
- CC1=CC(=O)C(=O)C(N)(O)O1: energy change 12.9 ± 0.8 kcal/mol
- CC1=CC(=O)C(O)(C(N)=O)O1: energy change -6.2 ± 0.8 kcal/mol
- C=C1CC(=O)C(O)(C(N)=O)O1: energy change 4.3 ± 0.8 kcal/mol
- CC(=O)CC(=O)C(=O)C(=N)O: energy change 13.9 ± 0.8 kcal/mol
- CC(=O)/C=C(/O)C(=O)C(N)=O: energy change 3.7 ± 0.8 kcal/mol
- CC(=O)CC1(O)OC(=N)C1=O: energy change 24.3 ± 0.8 kcal/mol
- C=C(O)CC(=O)C(=O)C(N)=O: energy change 12.7 ± 0.8 kcal/mol

---

C=C1CNC(=C)O1
- C=C1CN=C(C)O1: energy change -15.5 ± 0.5 kcal/mol
- C=C=NCC(=C)O: energy change 16.4 ± 0.5 kcal/mol
- C=C=NCC(C)=O: energy change 6.4 ± 0.5 kcal/mol

---

CC(=C=O)C(N)=O.c1cc[nH]c1
- C[C@H](C(N)=O)C(=O)[C@H]1C=CN=C1: energy change -7.2 ± 0.8 kcal/mol

---

CC=C=NC=O.O=C/C(S)=N\O
- C/C=C(\N=C/O)O/N=C(/S)C=O: energy change -23.1 ± 0.8 kcal/mol